Calculated reaction path (electronic energies, gas phase; from a machine-learned potential, ±0.3 kcal/mol)

FC1BCO1 → F[BH-]1C=[O+]C1 ([1,2] shift of a group)

9
reactant, positions in Å
F -1.07 -1.31 1.13
C -0.14 -0.27 1.04
B 0.77 -0.47 -0.26
C -0.14 0.64 -0.89
O -0.73 0.86 0.44
H 0.20 -0.07 2.05
H 1.71 -1.12 -0.57
H -0.91 0.32 -1.60
H 0.32 1.55 -1.27

9
transition state, 3.7 kcal/mol above the reactant
F -0.72 -1.36 0.71
C 0.01 -0.05 1.09
B 0.72 -0.52 -0.21
C -0.19 0.62 -0.87
O -0.69 0.95 0.50
H 0.06 -0.04 2.17
H 1.54 -1.29 -0.53
H -1.02 0.34 -1.51
H 0.33 1.49 -1.27

9
product, -24.6 kcal/mol relative to the reactant
F -0.16 -2.06 -0.25
C -0.02 0.14 1.19
B 0.36 -0.80 -0.08
C -0.31 0.51 -0.84
O -0.31 1.19 0.53
H 0.00 0.27 2.28
H 1.57 -0.71 -0.11
H -1.36 0.46 -1.13
H 0.25 1.16 -1.52

Bond lengths, start to saddle to product (Å; atoms in order): F1–C2 1.40, 1.54, 2.63; F1–B3 2.45, 1.90, 1.37